Calculated reactions (electronic energies, gas phase; closed-shell steps only)

reaction, barrier (kcal/mol)
O=C(S)C1CC1>>OC(=S)C1CC1,30.7 ± 0.5
O=C(S)C1CC1>>SC1=CCCO1,57.7 ± 0.4
O=C(S)C1CC1>>CCC1OC1=S,58.2 ± 0.4
O=C(S)C1CC1>>O=C=C1CC1.S,69.5 ± 0.4
O=C(S)C1CC1>>OC(S)=C1CC1,75.8 ± 0.4
CC1=CCC(C)(O)CC1>>C=CC(C)CCC(C)=O,62.5 ± 0.4
CC1=CCC(C)(O)CC1>>C=C1CC=C(C)CC1.O,71.0 ± 0.4
CC1=CCC(C)(O)CC1>>C[C@]12CC[C@](C)(CC1)O2,72.5 ± 0.4
CC1=CCC(C)(O)CC1>>CC1=CCC(C)=CC1.O,73.7 ± 0.4
CC1=CCC(C)(O)CC1>>C/C=C(/C)CCC(C)=O,87.1 ± 0.4
CC1=CCC(C)(O)CC1>>C.CC1=CCC(=O)CC1,87.3 ± 0.4
CC1=CCC(C)(O)CC1>>CC/C(C)=C\CC(C)=O,89.4 ± 0.4
O=C(c1ccco1)C1CC1>>C/C=C/C(=O)c1ccco1,62.2 ± 2.1
O=C(c1ccco1)C1CC1>>C=CCC(=O)c1ccco1,62.5 ± 2.0
O=C(c1ccco1)C1CC1>>C=C/C=C(\O)c1ccco1,64.8 ± 2.1
O=C(c1ccco1)C1CC1>>C=C(C)C(=O)c1ccco1,77.5 ± 2.1
O=C(c1ccco1)C1CC1>>O=CC=C=CC(=O)C1CC1,89.2 ± 0.4
O=C(c1ccco1)C1CC1>>C=C=CC(=O)C(=O)C1CC1,95.8 ± 0.5